Calculated start, saddle point and product (gas phase, no zero-point energy; machine-learned potential, ±0.7 kcal/mol)

C[C@H]1[C@@H](Cl)C(C)(C)[C@@]1(N)O → C[C@@H]1C(=O)C(C)(C)[C@@H]1Cl.N (loss of ammonia)

Reactant (Å):
C -1.171 1.813 -1.222
C -0.913 0.327 -1.102
C 0.541 -0.161 -1.299
Cl 1.671 0.898 -2.171
C 0.731 -0.340 0.229
C 1.350 -1.661 0.640
C 1.462 0.807 0.909
C -0.831 -0.225 0.350
N -1.601 -1.440 0.482
O -1.201 0.632 1.396
H -0.510 2.398 -0.589
H -1.029 2.135 -2.252
H -2.197 2.034 -0.930
H -1.628 -0.216 -1.724
H 0.580 -1.114 -1.820
H 2.412 -1.665 0.395
H 0.885 -2.509 0.137
H 1.258 -1.809 1.718
H 2.513 0.791 0.623
H 1.055 1.778 0.646
H 1.389 0.694 1.989
H -1.275 -1.992 1.264
H -1.555 -2.011 -0.350
H -2.147 0.501 1.517

Transition state (Å), 40 kcal/mol above it:
C -1.086 1.841 -1.342
C -0.853 0.357 -1.148
C 0.593 -0.172 -1.277
Cl 1.770 0.819 -2.167
C 0.743 -0.279 0.261
C 1.323 -1.593 0.755
C 1.456 0.884 0.927
C -0.810 -0.070 0.353
N -1.614 -1.376 0.616
O -1.376 0.655 1.325
H -0.384 2.440 -0.769
H -0.987 2.108 -2.392
H -2.087 2.093 -0.999
H -1.561 -0.202 -1.764
H 0.627 -1.153 -1.747
H 2.400 -1.616 0.587
H 0.898 -2.454 0.234
H 1.156 -1.710 1.828
H 2.523 0.841 0.713
H 1.076 1.846 0.596
H 1.299 0.824 2.003
H -1.078 -2.154 0.984
H -2.221 -1.678 -0.137
H -2.020 -0.585 1.393

Product (Å), at 3 kcal/mol:
C -1.041 1.986 -1.452
C -0.769 0.557 -1.014
C 0.676 0.003 -1.155
Cl 1.803 0.925 -2.171
C 0.898 0.049 0.389
C 1.315 -1.270 1.013
C 1.747 1.205 0.900
C -0.595 0.373 0.492
N -2.008 -2.458 0.181
O -1.354 0.428 1.422
H -0.312 2.680 -1.037
H -0.998 2.064 -2.536
H -2.031 2.286 -1.116
H -1.515 -0.124 -1.423
H 0.689 -1.014 -1.532
H 2.360 -1.480 0.780
H 0.700 -2.088 0.641
H 1.207 -1.222 2.097
H 2.794 1.035 0.656
H 1.451 2.158 0.464
H 1.640 1.272 1.982
H -1.744 -3.238 0.770
H -2.835 -2.750 -0.322
H -2.291 -1.712 0.806

Bond lengths, start to saddle to product (Å; atoms in order): C8–N9 1.44, 1.56, 3.18; O10–H24 0.96, 1.40, 2.42; N9–H24 2.27, 1.18, 1.01